Computed reactant, transition state and product (electronic energies, gas phase; ±2 kcal/mol)

COC1(N=S)CC1=O → COC1=NSC(=O)C1 ([1,3] shift of a group)

Reactant (Å):
C -0.814 1.839 0.023
O -0.669 0.627 0.766
C -0.172 -0.406 0.007
N -0.982 -0.838 -1.039
S -0.709 -2.204 -1.789
C 0.768 -1.368 0.781
C 1.359 -0.449 -0.172
O 2.285 0.037 -0.730
H -1.175 2.582 0.727
H -1.531 1.711 -0.784
H 0.150 2.150 -0.383
H 0.688 -2.405 0.465
H 0.881 -1.154 1.836

Transition state (Å), 1.6 kcal/mol above it:
C -1.033 1.799 0.024
O -0.565 0.684 0.787
C -0.151 -0.374 0.032
N -0.755 -0.699 -1.106
S -0.369 -2.050 -1.917
C 0.774 -1.335 0.784
C 1.581 -0.557 -0.098
O 2.496 -0.115 -0.664
H -1.245 2.579 0.746
H -1.931 1.537 -0.530
H -0.262 2.128 -0.674
H 0.639 -2.377 0.489
H 0.896 -1.102 1.836

Product (Å), at -80.1 kcal/mol:
C -1.895 1.361 0.278
O -0.788 0.654 0.849
C -0.006 0.025 -0.026
N -0.203 0.056 -1.289
S 0.980 -0.849 -2.116
C 1.138 -0.743 0.539
C 1.876 -1.330 -0.654
O 2.875 -1.994 -0.629
H -2.414 1.808 1.117
H -2.543 0.671 -0.257
H -1.540 2.124 -0.410
H 0.793 -1.552 1.182
H 1.806 -0.112 1.123

Changing bonds at start, saddle and product (Å; atoms numbered as listed): C3-C7 1.54, 1.75, 2.40; S5-C7 3.16, 3.06, 1.78